Loss of methanol: 6 computed examples (gas phase, no zero-point energy; products apart; closed-shell steps only; ±0.03 eV)

(reaction energy, barrier; eV)
- COCC1=C(S)CSN1 → C=C1NSCC1=S.CO: 0.61, 1.36
- CC[C@H](S)[C@@](N)(NP)OC → CCC(S)/C(N)=N/P.CO: 0.36, 1.84
- COC1(S)C=CCC1 → CO.S=C1C=CCC1: 0.34, 1.65
- COC(=O)C#CCBr → CO.O=C=C=C=CBr: 1.92, 3.22
- N[C@H]1CC(O)=N[C@H]1CO → CO.NC1C=NC(O)=C1: 1.51, 3.68
- CO[C@](O)([C@@H](C)Br)N(C)N → CC(Br)C(=O)N(C)N.CO: 0.06, 1.74